Calculated reactions, lowest barriers found (gas phase, no zero-point energy; reactants and products apart; closed-shell steps only)

**C=C1C[C@@H]2S[C@H]12.C=N/N=C/NC**
1. C=N/N=C/N(C)[C@]1(C)C[C@@H]2S[C@@H]21; reaction energy -23.4 ± 0.8 kcal/mol; barrier 58.7 ± 0.9 kcal/mol  (addition)

**C/C=C(\CC)C(C)COC**
1. C.C=CC(=C)C(C)COC; reaction energy 18.0 ± 0.4 kcal/mol; barrier 82.5 ± 2.0 kcal/mol  (loss of methane)